Computed reactions and their energies (gas phase, electronic energies; relative to separate molecules; machine-learned potential, ±0.6 kcal/mol)

{"reactant": "N=CCF.Oc1ccccc1", "reactions_kcal_mol": [{"product": "N[C@H](CF)[C@H]1C=CC=CC1=O", "reaction_energy": -3.0, "type": "addition"}, {"product": "NC(CF)Oc1ccccc1", "reaction_energy": -15.1, "type": "addition"}, {"product": "O[C@@]12C=C[C@@H](C=C1)[C@H](CF)N2", "reaction_energy": 9.6, "type": "[4+2] cycloaddition"}, {"product": "O=C1C=CC=CC1NCCF", "reaction_energy": 5.7, "type": "addition"}, {"product": "OC1=CC=CCC1/N=C/CF", "reaction_energy": 12.2, "type": "addition"}]}
{"reactant": "C#N.CC#CC=N", "reactions_kcal_mol": [{"product": "C=C=C(C=N)C=N", "reaction_energy": -10.1, "type": "addition"}, {"product": "CC(=C=C=N)C=N", "reaction_energy": -6.3, "type": "addition"}, {"product": "CC1=C=CNC=N1", "reaction_energy": -9.3, "type": "[4+2] cycloaddition"}, {"product": "C=NC(C)=C=C=N", "reaction_energy": 1.1, "type": "addition"}, {"product": "CC(=C=CN)C#N", "reaction_energy": -25.2, "type": "addition"}]}